Calculated reaction path (electronic energies, gas phase; machine-learned potential, ±0.6 kcal/mol)

CN(C)[C@@H](CO)[C@@H](N)O → CN(C)C(C=O)CO.N (loss of ammonia)

23
reactant, positions in Å
C -1.604 1.526 -0.593
N -0.267 0.959 -0.533
C 0.200 0.624 -1.870
C -0.176 -0.146 0.423
C -0.790 -1.466 -0.056
O -1.122 -2.328 1.014
C 1.278 -0.346 0.855
N 1.794 0.887 1.384
O 1.364 -1.354 1.859
H -2.350 0.838 -1.010
H -1.583 2.417 -1.220
H -1.923 1.816 0.406
H -0.446 -0.100 -2.385
H 0.229 1.531 -2.471
H 1.209 0.218 -1.829
H -0.726 0.162 1.316
H -1.721 -1.263 -0.586
H -0.113 -1.964 -0.759
H -0.318 -2.415 1.537
H 1.860 -0.752 0.022
H 1.417 1.655 0.839
H 2.803 0.920 1.346
H 1.235 -0.884 2.690

23
transition state, 37.3 kcal/mol above the reactant
C -1.530 1.536 -0.684
N -0.217 0.918 -0.576
C 0.269 0.567 -1.905
C -0.217 -0.200 0.369
C -0.843 -1.514 -0.109
O -1.116 -2.366 0.978
C 1.189 -0.493 0.875
N 1.718 0.724 1.618
O 1.231 -1.360 1.938
H -2.283 0.875 -1.133
H -1.453 2.428 -1.305
H -1.880 1.833 0.303
H -0.412 -0.105 -2.444
H 0.378 1.477 -2.493
H 1.243 0.086 -1.842
H -0.794 0.117 1.244
H -1.789 -1.316 -0.615
H -0.177 -1.999 -0.834
H -0.329 -2.314 1.549
H 1.872 -0.742 0.053
H 1.130 1.547 1.533
H 2.680 0.954 1.402
H 1.577 -0.120 2.459

23
product, 7.8 kcal/mol relative to the reactant
C -1.169 1.438 -0.482
N -0.025 0.541 -0.494
C 0.325 0.168 -1.858
C -0.200 -0.608 0.388
C -1.207 -1.670 -0.051
O -1.489 -2.569 1.003
C 1.160 -1.228 0.643
N 1.732 1.961 1.792
O 1.348 -2.422 0.703
H -2.067 1.002 -0.940
H -0.918 2.341 -1.037
H -1.406 1.716 0.543
H -0.507 -0.293 -2.405
H 0.634 1.061 -2.401
H 1.161 -0.531 -1.853
H -0.528 -0.222 1.358
H -2.152 -1.199 -0.318
H -0.833 -2.205 -0.928
H -0.676 -3.059 1.159
H 1.981 -0.510 0.785
H 1.259 1.784 0.910
H 2.628 2.378 1.574
H 1.201 2.662 2.290

Changing bonds at start, saddle and product (Å; atoms numbered as listed): C7–N8 1.44, 1.52, 3.44; O9–H23 0.96, 1.39, 5.33; N8–H23 2.27, 1.20, 1.01


NC1(CO)CCOC1 → [NH3+]C1([CH-]O)CCOC1 ([1,3] hydrogen shift)

19
reactant, positions in Å
N 1.254 -0.068 -1.071
C 0.029 -0.168 -0.285
C -1.127 -0.384 -1.233
O -1.231 0.781 -2.045
C -0.205 1.008 0.680
C 0.678 0.648 1.879
O 1.005 -0.741 1.750
C 0.192 -1.294 0.724
H 1.204 0.745 -1.669
H 2.052 0.041 -0.459
H -0.926 -1.265 -1.845
H -2.049 -0.538 -0.666
H -1.802 0.589 -2.787
H -1.255 1.042 0.971
H 0.052 1.963 0.230
H 1.614 1.207 1.889
H 0.168 0.816 2.828
H -0.782 -1.601 1.122
H 0.710 -2.157 0.310

19
transition state, 72.6 kcal/mol above the reactant
N 1.024 -0.182 -1.151
C -0.181 -0.176 -0.214
C -1.226 -0.521 -1.232
O -1.510 0.743 -1.919
C -0.209 1.092 0.643
C 0.685 0.732 1.847
O 1.080 -0.636 1.668
C 0.095 -1.231 0.834
H 1.125 0.715 -1.614
H 1.900 -0.483 -0.732
H 0.367 -0.860 -1.801
H -2.146 -0.877 -0.752
H -1.718 0.508 -2.821
H -1.238 1.269 0.950
H 0.127 1.975 0.105
H 1.595 1.324 1.902
H 0.145 0.833 2.789
H -0.826 -1.443 1.385
H 0.496 -2.161 0.435

19
product, 69.2 kcal/mol relative to the reactant
N 0.944 -0.150 -1.252
C -0.204 -0.201 -0.233
C -1.377 -0.447 -1.103
O -1.486 0.829 -1.863
C -0.060 1.085 0.630
C 0.622 0.583 1.913
O 1.125 -0.717 1.606
C 0.136 -1.292 0.761
H 0.665 0.607 -1.882
H 1.870 -0.012 -0.854
H 0.847 -1.018 -1.783
H -2.259 -0.533 -0.458
H -1.850 0.577 -2.709
H -1.052 1.491 0.814
H 0.519 1.865 0.136
H 1.463 1.190 2.239
H -0.097 0.508 2.733
H -0.765 -1.553 1.323
H 0.546 -2.191 0.308

Bond lengths, start to saddle to product (Å; atoms in order): C3–H11 1.09, 1.73, 2.39; N1–H11 2.60, 1.15, 1.02